[R]C1CO1 with cyclopentadiene (addition): calculated barriers for 7 substituents R (electronic energies, gas phase; relative to separate molecules; lowest routes found; machine-learned potential, ±3 kJ/mol)

R = amino: C1=CCC=C1.NC1CO1 → N[C@@]1([C@H]2C=CCC2)CO1

| R | barrier relative to R = H (kJ/mol) | reaction energy (kJ/mol) |
|---|---|---|
| chloro | -18 | -101 |
| carboxy | -14 | -95 |
| difluoromethyl | -8 | -97 |
| fluoro | -7 | -103 |
| amino | -3 | -98 |
| H | 0 | -95 |
| 2-hydroxyethyl | 0 | -96 |
(R = H: 224 kJ/mol)